C=CCCF with 10 partners: lowest calculated barriers found (gas phase, no zero-point energy; reactants and products apart)

| partner | products | barrier (kcal/mol) | reaction energy (kcal/mol) |
|---|---|---|---|
| phosphaethene | CPC/C=C/CF | 19.0 ± 0.5 | -29.8 ± 0.5 |
| vinyl alcohol | CC(CC=O)CCF | 28.9 ± 0.6 | -32.7 ± 0.6 |
| methylenetrimethylphosphorane | CP1(C)(C)CCC1CCF | 29.6 ± 0.7 | -8.9 ± 0.7 |
| boron trifluoride | C=CC=C.F.FB(F)F | 31.7 ± 0.6 | 8.9 ± 0.7 |
| hydrogen chloride | CC(Cl)CCF | 34.7 ± 0.4 | -22.3 ± 0.4 |
| phenol | O=C1C=CC=CC1CCCCF | 35.1 ± 0.8 | -5.8 ± 0.8 |
| methyl vinyl ether | COCCC/C=C/CF | 37.8 ± 0.7 | -21.1 ± 0.6 |
| hydrogen fluoride | CC(F)CCF | 42.0 ± 0.4 | -17.8 ± 0.4 |
| hydrogen sulfide | CC(S)CCF | 46.6 ± 0.5 | -23.0 ± 0.4 |
| methanethiol | CSCCCCF | 46.6 ± 0.5 | -23.4 ± 0.5 |